Loss of hydrogen fluoride, calculated (gas phase, no zero-point energy; products apart; closed-shell steps only; ±0.02 eV)

reaction energy, barrier in eV
- C[SiH2]C(C)(F)F → CC1(F)C[SiH2]1.F: 1.66, 3.77
- CC(O)(O)C(F)Cl → C[C@@]1(O)O[C@@H]1Cl.F: 1.05, 2.86
- C[C@@H]1[C@@H](F)[C@@]1(C)O → CC1=CC1(C)O.F: 1.15, 3.12
- C=C1NC(C)(F)C1=C → C=C1N=C(C)C1=C.F: 0.64, 2.04
- CO/C(=N/N)C(C)F → C/C=C(/N=N)OC.F: 1.06, 1.82
- CC(C)(F)PF → C=C(C)PF.F: 0.60, 2.38